Substituent effects on [R]c1ccco1 with hydroxide (hydrogen transfer between molecules), computed (gas phase, no zero-point energy; relative to the pair in contact; lowest routes found; from a machine-learned potential)

R = methoxy: COc1ccco1.[OH-] → COc1cc[c-]o1.O

barrier, kJ/mol
FC(F)(F)c1ccco1.[OH-] → FC(F)(F)c1cc[c-]o1.O: 1 ± 3
Clc1ccco1.[OH-] → Clc1cc[c-]o1.O: 3 ± 2
N#CCc1ccco1.[OH-] → N#CCc1cc[c-]o1.O: 4 ± 3
CC#Cc1ccco1.[OH-] → CC#Cc1cc[c-]o1.O: 4 ± 2
CC(=O)Oc1ccco1.[OH-] → CC(=O)Oc1cc[c-]o1.O: 5 ± 2
C#CCc1ccco1.[OH-] → C#CCc1cc[c-]o1.O: 7 ± 2
[OH-].c1ccoc1 → O.[c-]1ccco1: 9 ± 1
ClCc1ccco1.[OH-] → ClCc1cc[c-]o1.O: 25 ± 2
[OH-].c1coc(C2CC2)c1 → O.[c-]1ccc(C2CC2)o1: 28 ± 2
FC(F)c1ccco1.[OH-] → FC(F)c1cc[c-]o1.O: 28 ± 3
[OH-].c1coc(C2CO2)c1 → O.[c-]1ccc(C2CO2)o1: 31 ± 2
Fc1ccc(-c2ccco2)cc1.[OH-] → Fc1ccc(-c2cc[c-]o2)cc1.O: 32 ± 4
COc1ccco1.[OH-] → COc1cc[c-]o1.O: 35 ± 1
[OH-].c1ccc(Cc2ccco2)cc1 → O.[c-]1ccc(Cc2ccccc2)o1: 40 ± 2